Addition: 10 computed examples (electronic energies, gas phase; relative to separate molecules; closed-shell steps only; ±0.7 kcal/mol)

barrier, reaction energy in kcal/mol
C=[N+](C)[O-].NC1CO1>>CN(O)CNC1CO1  24.9  -16.1
NO.O=C(O)CC1CO1>>ONC(O)(O)CC1CO1  29.4  -4.3
SC1CO1.c1cc[nH]c1>>C1=C[C@H](S[C@H]2CO2)NC1  39.1  4.0
O=CC1CO1.c1cc[nH]c1>>O[C@H]([C@@H]1C=CN=C1)[C@H]1CO1  39.7  0.6
C#[N+][O-].N#CCC1CO1>>N#CCC1(/C=N\O)CO1  48.0  -33.9
Cl.FC(F)(F)c1ccc(C2CO2)cc1>>FC(F)(F)C1=CC[C@](Cl)([C@@H]2CO2)C=C1  50.1  15.8
CC(Cl)/C=C\O.SC1ONCS1>>C[C@H](Cl)C[C@H](O)N1CS[C@H](S)O1  53.7  -18.2
CN.c1coc(C2CO2)c1>>CN[C@H]1CC=C([C@H]2CO2)O1  55.6  -7.1
BrC1CO1.C=C/C=C\OC>>COC/C=C\CC1(Br)CO1  57.9  -20.6
CO.Clc1ccc(C2CO2)cc1>>CO[C@@]1(Cl)C=C[C@H]([C@H]2CO2)C=C1  69.2  16.3